Computed reactions, easiest found (gas phase, electronic energies; relative to the pair in contact; products in contact; ±0.6 kcal/mol)

Start: C=C/C=C/F.C=[N+]([O-])[O-]
  C=C/C=[C-]/F.C[N+](=O)[O-]   barrier 28.5 kcal/mol; energy change +26.3 kcal/mol
  C=C/C=C\O[N+](=C)[O-].[F-]   barrier 52.0 kcal/mol; energy change +6.8 kcal/mol